Computed reactions, easiest found (gas phase, electronic energies; relative to separate molecules; closed-shell steps only; machine-learned potential)

CCBC=C=S.COCC(C)Br
→ CCB/C=C(\S)CC(Br)COC: activation energy 2.74 ± 0.04 eV   ΔE = -0.69 ± 0.04 eV  (addition)
→ CC[BH-]1C2C(C(C)(Br)COC)[S+]12: activation energy 3.05 ± 0.09 eV   ΔE = -0.88 ± 0.04 eV